Calculated reactions, lowest barriers found (electronic energies, gas phase; reactants and products apart; closed-shell steps only)

reaction, barrier, reaction energy (kJ/mol)
C[C@@H]1C[C@H](C)N(C)N1 -> C=N[C@@H](C)C[C@@H](C)N | 326 ± 2 | -40 ± 2
N=C1CC(=O)N1.O=C1CC=C=N1 -> N=C1CC(OC2=CCC(=O)N2)=N1 | -7 ± 9 | -260 ± 9
N=C1CC(=O)N1.O=C1CC=C=N1 -> O=C1C=C(NC2(O)CC=C=N2)N1 | 183 ± 9 | 47 ± 9
C=C(C)C(CC)CCCS -> C=C.CC(C)=CCCCS | 247 ± 3 | 104 ± 3
C=C(C)C(CC)CCCS -> C=CCC(CC)C(=C)C.S | 321 ± 3 | 84 ± 3
C=C(C)C(CC)CCCS -> CC[C@@H]1CC[C@H](S)C1(C)C | 371 ± 3 | -75 ± 3
C=C(C)C(CC)CCCS -> C=C(C)C(CC)CC.C=S | 389 ± 3 | 111 ± 3
C=C(C)C(CC)CCCS -> CC1(C)CCC1CCCS | 421 ± 3 | 10 ± 3
C=C(C)C(CC)CCCS -> C.C#CC(CC)CCCS | 508 ± 3 | 139 ± 3
N#CCCC#CCCl -> C=C=NC(=C=C)CCl | 222 ± 2 | 123 ± 2
N#CCCC#CCCl -> C=C=C(Cl)CCC#N | 238 ± 3 | -4 ± 2
N#CCCC#CCCl -> C=C=C=CCC#N.Cl | 257 ± 2 | 105 ± 2
N#CCCC#CCCl -> N=C=CCC#CCCl | 395 ± 2 | 115 ± 2
N#CCCC#CCCl -> C#C/C(CCl)=N\C=C | 405 ± 2 | 89 ± 2
N#CCCC#CCCl -> N#CC1C/C1=C\CCl | 413 ± 2 | 19 ± 2
N#CCCC#CCCl -> ClCC1=CCC=C=N1 | 444 ± 9 | 115 ± 2
C#CCSC -> C=C=C.C=S | 181 ± 2 | 104 ± 1
C#CCSC -> C=C=CSC | 246 ± 2 | -13 ± 1
C#CCSC -> C[S+]1C=[C-]C1 | 249 ± 2 | 246 ± 1
C#CCSC -> CSC1=CC1 | 344 ± 9 | 61 ± 2
SCC#Cc1cccs1 -> [S-]CC=C=C1C=CC=[S+]1 | 225 ± 9 | 167 ± 9
SCC#Cc1cccs1 -> C(=C1CC=CS1)=C1CS1 | 231 ± 3 | 105 ± 3
SCC#Cc1cccs1 -> C(=C1/CS1)/c1cccs1 | 261 ± 3 | -41 ± 3
SCC#Cc1cccs1 -> SC=C=C=C1CC=CS1 | 321 ± 3 | 104 ± 3
SCC#Cc1cccs1 -> [S-]CC#CC1C=CC=[S+]1 | 355 ± 9 | 256 ± 9
CSC1=C2NC21C -> CC(=N)C1=S(C)#C1 | 46 ± 2 | -46 ± 2
CSC1=C2NC21C -> CC1=C2SCC2N1 | 168 ± 2 | -106 ± 2
CSC1=C2NC21C -> CSC1=CN=C1C | 198 ± 2 | -92 ± 2
CSC1=C2NC21C -> C[C@@]12N[C@]1(C)C2=S | 270 ± 2 | -120 ± 2
[SiH3]C#CCS -> [SiH3]/C=C1\CS1 | 253 ± 1 | -12 ± 1
[SiH3]C#CCS -> C=C=C([SiH3])S | 264 ± 8 | 14 ± 2
[SiH3]C#CCS -> [SiH2]=C=CCS | 273 ± 2 | 89 ± 2
[SiH3]C#CCS -> [SiH3]/C=C/C=S | 299 ± 2 | -41 ± 1
[SiH3]C#CCS -> [H][H].[SiH2]=C=C=CS | 310 ± 2 | 239 ± 2
C#CCBr -> C=C=CBr | 229 ± 8 | -2 ± 1
C#CCBr -> BrC1C=C1 | 342 ± 1 | 62 ± 1
CN/N=C(C)/C=C(\C)C(C)=O -> C=C(/C=C(/C)NNC)C(C)=O | 148 ± 3 | 47 ± 3
CCCC#CN -> C=C.C=C=CN | 248 ± 2 | 108 ± 2
CCCC#CN -> CC/C=C\[C]N | 286 ± 2 | 58 ± 2
CCCC#CN -> NC1=CCCC1 | 296 ± 9 | -141 ± 2
CCCC#CN -> CCCC=C=N | 311 ± 2 | -45 ± 2
CCCC#CN -> CCC=C=C=N.[H][H] | 365 ± 2 | 152 ± 2
CC(Cl)(CN)CC=N -> C=C(CN)CC=N.Cl | 209 ± 2 | 93 ± 2
CC(Cl)(CN)CC=N -> C/C(=C/N)CC=N.Cl | 221 ± 2 | 58 ± 2
CC(Cl)(CN)CC=N -> C/C(=C/C=N)CN.Cl | 223 ± 2 | 76 ± 2
CC(Cl)(CN)CC=N -> CC(C=N)(CN)CCl | 263 ± 2 | 11 ± 2
CC(Cl)(CN)CC=N -> C[C@@]1(Cl)CN[C@@H](N)C1 | 264 ± 3 | -42 ± 2
CC(Cl)(CN)CC=N -> CC(Cl)(/C=C/N)CN | 383 ± 3 | 6 ± 2
CC(Cl)(CN)CC=N -> C#N.CC(C)(Cl)CN | 423 ± 2 | 31 ± 2